Isomers, calculated energies in kcal/mol (gas phase, no zero-point energy; best shapes found; from a machine-learned potential, ±0.8 kcal/mol)

C[C@@H]1C[C@H](F)C(=C=O)[C@@H]1C=O < O=CC1=C=C(O)C(F)CCC1 < CCCC(F)C(=O)C#CC=O < CCCC(F)C(O)=C=C=C=O < CCCC1(F)OC1=C=CC=O
0.0, 26.1, 33.3, 46.5, 52.2